Easiest reactions found, calculated (electronic energies, gas phase; products apart; closed-shell steps only)

**C=C(S)/N=C\C=C\N**
* C=C=N/C=C\C(N)S, Ea = 35.0 ± 0.6 kcal/mol, ΔE = 16.4 ± 0.6 kcal/mol  ([1,5] shift of a group)
* C/C(S)=N\C=C/[C]N, Ea = 43.6 ± 0.6 kcal/mol, ΔE = 29.5 ± 0.6 kcal/mol  ([1,6] hydrogen shift)


**O=CN(CCO)CC1CO1**
* CC(=O)CN(C=O)CCO, Ea = 62.9 ± 2.1 kcal/mol, ΔE = -26.2 ± 0.7 kcal/mol
* O=CCCN(C=O)CCO, Ea = 63.9 ± 2.1 kcal/mol, ΔE = -21.1 ± 0.7 kcal/mol
* O=CN(/C=C/CO)CCO, Ea = 64.9 ± 0.7 kcal/mol, ΔE = -13.0 ± 0.7 kcal/mol
* O=CN(/C=C\CO)CCO, Ea = 68.0 ± 0.7 kcal/mol, ΔE = -10.9 ± 0.7 kcal/mol
* C=CN(C=O)CC1CO1.O, Ea = 72.7 ± 0.7 kcal/mol, ΔE = 8.7 ± 0.7 kcal/mol  (loss of water)
* C=O.CN(C=O)CC1CO1, Ea = 98.0 ± 0.7 kcal/mol, ΔE = 19.9 ± 0.7 kcal/mol  (loss of formaldehyde)


**CC/C=C(/F)PO**
* CCC/C(F)=P/O, Ea = 49.8 ± 0.5 kcal/mol, ΔE = -7.0 ± 0.5 kcal/mol  ([1,3] hydrogen shift)
* CC[C@H]1[C@H](F)P1O, Ea = 51.9 ± 0.5 kcal/mol, ΔE = -2.4 ± 0.5 kcal/mol
* CCC=C=PO.F, Ea = 61.9 ± 0.5 kcal/mol, ΔE = 12.6 ± 0.5 kcal/mol  (loss of hydrogen fluoride)
* CCC#CPO.F, Ea = 63.7 ± 0.5 kcal/mol, ΔE = 16.2 ± 0.5 kcal/mol  (loss of hydrogen fluoride)
* CC/C=C/F.O=P, Ea = 65.0 ± 0.5 kcal/mol, ΔE = 24.3 ± 0.5 kcal/mol
* C.C=C/C(F)=P/O, Ea = 72.5 ± 0.5 kcal/mol, ΔE = 13.5 ± 0.5 kcal/mol  (loss of methane)